Easiest reactions found, calculated (electronic energies, gas phase; products apart; closed-shell steps only; ±0.6 kcal/mol)

reaction, reaction energy, barrier (kcal/mol)
C=C=C(N)C(C=O)NC>>C/N=C\C=O.CC#CN,28.8,50.4
C=C=C(N)C(C=O)NC>>C=C1C(=N)[C@H](NC)[C@@H]1O,0.3,54.4
C=C=C(N)C(C=O)NC>>C=C1OCC(NC)=C1N,-22.6,57.2
C=C=C(N)C(C=O)NC>>C=C=C1N[C@H](O)[C@H]1NC,15.2,59.2
C=C=C(N)C(C=O)NC>>C#C/C(N)=C/NC.C=O,27.4,67.0
OCC(Cc1cccs1)C(F)(F)F>>C=C(Cc1cccs1)C(F)(F)F.O,12.9,67.5
OCC(Cc1cccs1)C(F)(F)F>>C=C1CC=CS1.O/C=C/C(F)(F)F,41.7,70.3
OCC(Cc1cccs1)C(F)(F)F>>FC(F)(F)[C@H]1CO[C@@H]2C=CS[C@H]2C1,10.7,73.7
OCC(Cc1cccs1)C(F)(F)F>>FC(F)(F)[C@H]1CO[C@H]2C=CS[C@@H]2C1,12.6,75.2
OCC(Cc1cccs1)C(F)(F)F>>C=O.FC(F)(F)CCc1cccs1,18.4,96.8
OCC(Cc1cccs1)C(F)(F)F>>OCC(C=C=C/C=C\S)C(F)(F)F,47.8,99.9
C/N=C(\F)[C@@]12C[C@@H]1C2>>C=CC(=C)/C(F)=N/C,-23.8,41.8
C/N=C(\F)[C@@]12C[C@@H]1C2>>C=NC(F)=C1CCC1,-10.5,79.0
C/N=C(\F)[C@@]12C[C@@H]1C2>>C=C1C/C1=C(\F)NC,11.5,89.7